Computed activation energies (electronic energies, gas phase; relative to separate molecules; from a machine-learned potential, ±0.03 eV)

C#[N+][O-].CC(=O)OC(=O)CCF
* CC(=O)O/C=N\OC(=O)CCF, Ea = 1.17 eV
* CC(=O)O.[C-]#[N+]OC(=O)CCF, Ea = 1.43 eV

CCN(/C(C)=C/S)C(N)SC
* CC/N=C(/C)CS.CSC=N, Ea = 2.06 eV
* C=C.CSC(N)/N=C(\C)CS, Ea = 2.61 eV
* C=C.CSC(N)N/C(C)=C/S, Ea = 3.30 eV

C#N.C=CCC(=O)OC(C)=O
* C=CCC(=O)O/C=N\C(C)=O, Ea = 1.59 eV
* C=NC/C=C/C(=O)OC(C)=O, Ea = 1.80 eV
* C=CCC(=O)OC(=C)OC=N, Ea = 1.83 eV